Calculated barriers (gas phase, electronic energies; relative to separate molecules; closed-shell steps only; ±0.5 kcal/mol)

Start: C[C@H](C#N)[C@@H](C)Cl
  C/C=C(/C)C#N.Cl   barrier 57.7 kcal/mol  (loss of hydrogen chloride)
  C=CC(C)C#N.Cl   barrier 61.3 kcal/mol  (loss of hydrogen chloride)
  C=CCl.CC=C=N   barrier 74.4 kcal/mol
  CC(C)C(Cl)C#N   barrier 81.5 kcal/mol
  CC(C#N)CCCl   barrier 82.3 kcal/mol
  C[C@@H]1[C]NC[C@H]1Cl   barrier 92.1 kcal/mol
  C[C@@H]1C(=N)C[C@H]1Cl   barrier 105.3 kcal/mol
  C[C@@H](Cl)[C@@H]1CC1=N   barrier 115.2 kcal/mol

* * *

Start: C=CC1=C(C)NO1.CC(=N)C=C=O
  CC1=CC(=O)CC(C2=C(C)NO2)N1   barrier 23.5 kcal/mol  ([4+2] cycloaddition)
  CC(=N)C(=C=O)C/C=C1/ONC1C   barrier 38.9 kcal/mol  (addition)
  C=C(C=C=O)NCCC1=C(C)NO1   barrier 42.3 kcal/mol  (addition)